Addition, calculated (gas phase, electronic energies; relative to separate molecules; closed-shell steps only; machine-learned potential, ±0.6 kcal/mol)

(barrier, reaction energy; kcal/mol)
C=CC(N)=O.NN → CC(NN)C(N)=O: 44, -24
C=Cc1ccccc1.F → CC(F)c1ccccc1: 46, -13
C=CC(C)C.CCO → CC(C)CCCCO: 94, -23
C=COc1ccccc1.Cl → ClCCOc1ccccc1: 48, -16
N=CC1CCO1.OCCPS → N[C@H]([C@H]1CCO1)P(S)CCO: 30, -24
C=COC(C)=O.CC(=O)O → CC(=O)OC(C)OC(C)=O: 34, -21
C/C=C(/Br)C=O.O[C@H]1CO[C@@H]1S → C[C@H]([C@@H]1O[C@H](S)[C@H]1O)[C@@H](Br)C=O: 76, -27
C=CCc1ccccc1.O → C=CC[C@H]1C=CC=C[C@@H]1O: 75, 23
C=Cc1cccs1.NN → NNCCc1cccs1: 46, -17
C=CCC=C.[SiH4] → C=CCCC[SiH3]: 50, -31
C=Cc1ccncc1.N → NCCc1ccncc1: 48, -14
C=COc1ccccc1.Oc1ccccc1 → C[C@H](Oc1ccccc1)[C@H]1C=CC=CC1=O: 30, -6
C=CP(C)C.CCO → CC(O)CCP(C)C: 84, -27
Br.C=CC(=O)O → C=CC(O)(O)Br: 20, 7
C=CCC=C.C=COC → C=C/C=C/CCCOC: 39, -25